Calculated relative energies of isomers, kcal/mol (gas phase, electronic energies; best shapes found)

| isomer | energy |
|---|---|
| CCC1=CSC(C)C1 | 0.0 |
| CCC1=CSCCC1 | 0.5 ± 0.6 |
| CC[C@@]12CS[C@@H](C1)C2 | 13.1 ± 0.6 |
| CC/C=C(\C=S)CC | 16.6 ± 0.6 |
| C/C=C/C(C=S)CC | 21.7 ± 0.6 |
| C=CC/C(=C\S)CC | 22.1 ± 0.6 |
| CC[C@]1(C=S)C[C@@H]1C | 23.6 ± 0.6 |
| CC[C@H]1[C]S[C@@H](C)C1 | 43.0 ± 0.6 |

| isomer | energy |
|---|---|
| C/N=C1/C=CC1=O | 0.0 |
| C#CC(=C=O)NC | 24.1 ± 0.5 |
| C=C1C(=O)/C1=N\C | 38.9 ± 0.5 |

| isomer | energy |
|---|---|
| C/C=C\C(=O)CC | 0.0 |
| C=C/C=C(/O)CC | 8.8 ± 0.3 |
| C=C/C(O)=C/CC | 10.1 ± 0.3 |
| C/C=C\C(O)=C\C | 10.3 ± 0.3 |
| C[C@H]1C(O)=C[C@H]1C | 17.8 ± 0.3 |

| isomer | energy |
|---|---|
| CC(=O)C(P)CF | 0.0 |
| CC(O)/C(P)=C\F | 14.2 ± 0.5 |
| CC(O)C(=P)CF | 16.2 ± 0.5 |
| C=CC(O)(P)CF | 20.0 ± 0.5 |
| C[C@H]1O[C@]1(P)CF | 26.5 ± 0.5 |
| C/C=[O+]/[C-](P)CF | 64.6 ± 0.5 |